Computed reactions, easiest found (gas phase, electronic energies; products apart, ions in contact; closed-shell steps only)

**C=CC(N)CCCCl**

| product | barrier (kcal/mol) | reaction energy (kcal/mol) | kind |
|---|---|---|---|
| C=CC1CCC[NH2+]1.[Cl-] | 54.8 ± 0.6 | -6.7 ± 0.6 | loss of chloride |
| C/C=C/N.C=CCCl | 58.0 ± 0.6 | 20.9 ± 0.6 |  |
| C=CCC(N)C=C.Cl | 59.4 ± 0.6 | 18.0 ± 0.6 | loss of hydrogen chloride |
| C[C@H]1N[C@H]1CCCCl | 76.9 ± 0.6 | 7.4 ± 0.6 |  |
| C[C@H]1N[C@@H]1CCCCl | 77.1 ± 0.6 | 6.2 ± 0.6 |  |
| C=C.N=CCCCCl | 77.4 ± 2.1 | 18.9 ± 0.6 | loss of ethylene |
| C=CC=N.CCCCl | 102.2 ± 0.6 | 15.0 ± 0.6 |  |
| N[C@H]1CC[C@@H](CCl)C1 | 105.4 ± 0.6 | -18.1 ± 0.6 |  |

**CC#CC(=O)/C=C/CO**

| product | barrier (kcal/mol) | reaction energy (kcal/mol) | kind |
|---|---|---|---|
| C/C=C1\C(=O)C1/C=C/O | 60.6 ± 0.4 | 17.2 ± 0.4 |  |
| C=C=CC(=O)C#CC.O | 78.3 ± 0.4 | 22.0 ± 0.4 | loss of water |
| C=CC(=O)C#CC.C=O | 95.5 ± 0.4 | 20.0 ± 0.4 | loss of formaldehyde |
| C[C@H]1OCC=C2C(=O)[C@H]21 | 106.6 ± 0.4 | 18.6 ± 0.4 |  |

**N=C1C(=O)[C@H]2CC[C@@H]1NC2**

| product | barrier (kcal/mol) | reaction energy (kcal/mol) | kind |
|---|---|---|---|
| N=CC(=O)C1CCC=NC1 | 72.5 ± 0.7 | 7.1 ± 0.7 |  |
| NC(=C=O)C1CC=CCN1 | 74.5 ± 0.7 | 23.4 ± 0.7 |  |
| N=C(C=O)C1CC=CCN1 | 78.5 ± 0.7 | 14.0 ± 0.7 |  |
| C=NC1CCCC(=O)C1=N | 114.1 ± 0.7 | 7.4 ± 0.7 |  |

**C[Si](C)(C)C(=O)/C=C/C(N)O**

| product | barrier (kcal/mol) | reaction energy (kcal/mol) | kind |
|---|---|---|---|
| C[Si](C)(C)C(=O)/C=C/C=O.N | 41.8 ± 0.8 | 8.3 ± 0.8 | loss of ammonia |
| C[Si](C)(C)/C(O)=C/[C@H]1N[C@@H]1O | 51.8 ± 0.8 | 16.8 ± 0.8 |  |
| C[Si](C)(C)C(=O)/C=C/C=N.O | 56.0 ± 0.8 | 10.8 ± 0.8 | loss of water |
| C[Si](C)(C)C(=O)C=C=CN.O | 70.2 ± 0.8 | 24.9 ± 0.8 | loss of water |

**COC(=O)C(O)/C=C/C(=O)CC#N**

| product | barrier (kcal/mol) | reaction energy (kcal/mol) | kind |
|---|---|---|---|
| C=C=N[C@H](C=C=O)[C@H](O)C(=O)OC | 56.1 ± 0.9 | 34.2 ± 0.9 | [3,3] sigmatropic shift |
| COC(=O)C=C=CC(=O)CC#N.O | 81.3 ± 0.9 | 23.9 ± 0.9 | loss of water |

**CCC1(CC)CC1CO**

| product | barrier (kcal/mol) | reaction energy (kcal/mol) | kind |
|---|---|---|---|
| C=C(CO)C(CC)CC | 70.1 ± 2.0 | -4.7 ± 0.4 |  |
| C/C=C(\CC)CCCO | 74.9 ± 2.0 | -6.0 ± 0.4 |  |
| C=C1CC1(CC)CC.O | 78.5 ± 0.4 | 21.6 ± 0.4 | loss of water |
| CCC(C)(/C=C/O)CC | 79.5 ± 2.0 | -8.9 ± 0.4 |  |
| CC[C@]12CCC[C@H]1C2.O | 97.6 ± 2.0 | -6.7 ± 0.4 | loss of water |

**N#CC(O)/C=C\C(=O)c1ccccc1**

| product | barrier (kcal/mol) | reaction energy (kcal/mol) | kind |
|---|---|---|---|
| N#C[C@H]1C=CC(=O)[C@@H]2C=CC=C[C@H]2O1 | 74.7 ± 1.0 | 30.2 ± 1.0 |  |

**C=C=NCC(=S)CCC**

| product | barrier (kcal/mol) | reaction energy (kcal/mol) | kind |
|---|---|---|---|
| C=C(CCC)SCC#N | 15.1 ± 0.6 | -24.0 ± 0.6 | [3,3] sigmatropic shift |
| C=C1NC/C(=C\CC)S1 | 56.1 ± 0.6 | -21.1 ± 0.7 |  |
| C=C=NC/C(S)=C\CC | 59.5 ± 0.6 | 2.8 ± 0.6 | [1,3] hydrogen shift |